Calculated reactions, lowest barriers found (gas phase, no zero-point energy; relative to separate molecules; ±1 kcal/mol)

reaction, barrier, reaction energy (kcal/mol)
C=C/C=C/CO.Cc1cc(=N)cns1 >> CC1=C[C@@]2(C=NS1)NCC=C[C@@H]2CO  29  -20
C=C/C=C/CO.Cc1cc(=N)cns1 >> CC1=CC(=N)[C@@H]2CC=C[C@@H](CO)N2S1  31  -26
C=C/C=C/CO.Cc1cc(=N)cns1 >> C=C1SN=CC(=N)C1CC/C=C/CO  37  -9